[3,3] sigmatropic shift, calculated barrier and reaction energy (gas phase, electronic energies)

barrier, reaction energy in kJ/mol
- C=COC(N)(CC)N=C → CC/C(N)=N/CCC=O: 107 ± 3, -103 ± 3
- C[C@H]1C(=S)[C@H]1N=O → C/C=C1/C=NOS1: 92 ± 9, -157 ± 2
- C#CC[C@]1(OC)C=CC[C@@H]1F → C=C=C[C@H]1C=C(OC)[C@@H](F)C1: 165 ± 3, -20 ± 3
- CN(OC(=O)Cl)C1=CC1 → C/N=C1/CC1OC(=O)Cl: 104 ± 3, -200 ± 3
- C=C1OC1C(C)=S → CC1=CC(=O)CS1: 113 ± 9, -233 ± 2
- CC1=C[SiH2]OC1CC=S → C=CSC1[SiH2]OC=C1C: 129 ± 3, 23 ± 3